Calculated reaction path (electronic energies, gas phase; machine-learned potential, ±0.6 kcal/mol)

CSC(O)COC(F)(F)F → CS.O=CCOC(F)(F)F (loss of methanethiol)

Start (Å)
C -0.309 0.104 -0.568
C -0.439 -1.256 0.102
O -0.823 0.017 -1.880
S -1.151 1.346 0.430
C -0.575 2.821 -0.432
O 0.226 -1.289 1.372
C 1.419 -1.891 1.374
F 1.937 -1.784 2.581
F 2.274 -1.348 0.495
F 1.339 -3.191 1.064
H 0.742 0.373 -0.663
H -0.038 -2.014 -0.566
H -1.486 -1.482 0.301
H -1.780 0.097 -1.820
H -1.092 3.667 0.013
H -0.815 2.766 -1.489
H 0.496 2.946 -0.293

Saddle point (Å), 48.4 kcal/mol above the start
C -0.306 -0.059 -0.768
C -0.409 -1.357 0.003
O -1.067 0.034 -1.830
S -1.319 1.310 0.364
C -0.574 2.762 -0.403
O 0.280 -1.292 1.260
C 1.488 -1.864 1.284
F 2.028 -1.649 2.469
F 2.311 -1.366 0.349
F 1.437 -3.184 1.076
H 0.718 0.339 -0.804
H -0.006 -2.153 -0.623
H -1.451 -1.581 0.219
H -1.902 0.806 -0.938
H -1.286 3.580 -0.356
H -0.339 2.524 -1.437
H 0.321 3.028 0.153

Product (Å), 12.4 kcal/mol from the start
C 0.224 -0.208 -0.842
C -0.117 -1.448 -0.045
O -0.203 -0.032 -1.954
S -1.939 1.772 0.823
C -1.174 2.912 -0.358
O 0.683 -1.558 1.134
C 1.867 -2.157 0.952
F 2.543 -2.101 2.081
F 2.591 -1.565 -0.009
F 1.742 -3.439 0.595
H 0.873 0.523 -0.334
H -0.029 -2.335 -0.670
H -1.142 -1.354 0.304
H -2.987 1.438 0.065
H -1.818 3.767 -0.542
H -0.932 2.405 -1.287
H -0.256 3.260 0.108

Changing bonds at start, saddle and product (Å; atoms numbered as listed): C1–S4 1.80, 2.05, 3.37; O3–H14 0.96, 1.45, 3.74; S4–H14 2.65, 1.51, 1.34


Cc1ccc(CCO)cc1 → C=C1C=CC(C)=CC1.C=O (loss of formaldehyde)

Start (Å)
C -1.377 -0.400 2.696
C -1.065 -1.399 1.585
O -0.209 0.184 3.242
C -0.388 -0.731 0.421
C -1.137 -0.087 -0.567
C -0.516 0.582 -1.611
C 0.877 0.635 -1.705
C 1.539 1.355 -2.845
C 1.623 -0.002 -0.719
C 1.001 -0.677 0.328
H -1.873 -0.904 3.523
H -2.052 0.371 2.313
H -2.000 -1.858 1.261
H -0.427 -2.185 1.990
H 0.260 0.620 2.526
H -2.219 -0.118 -0.519
H -1.119 1.067 -2.369
H 2.623 1.322 -2.751
H 1.270 0.906 -3.801
H 1.235 2.401 -2.878
H 2.703 0.023 -0.771
H 1.601 -1.174 1.080

Saddle point (Å), 62.0 kcal/mol above the start
C -1.126 -0.053 2.720
C -1.200 -1.607 1.406
O 0.047 0.424 2.772
C -0.534 -0.958 0.375
C -1.236 -0.274 -0.665
C -0.569 0.504 -1.560
C 0.857 0.686 -1.516
C 1.515 1.516 -2.578
C 1.551 0.087 -0.520
C 0.880 -0.663 0.543
H -1.455 -0.721 3.520
H -1.923 0.533 2.250
H -2.262 -1.792 1.313
H -0.648 -2.301 2.024
H 0.742 0.044 1.509
H -2.306 -0.410 -0.749
H -1.124 0.993 -2.354
H 2.595 1.538 -2.444
H 1.302 1.119 -3.572
H 1.148 2.542 -2.552
H 2.627 0.195 -0.468
H 1.470 -1.468 0.976

Product (Å), 47.3 kcal/mol from the start
C -1.300 0.455 3.122
C -1.103 -1.932 1.142
O -0.195 0.863 3.379
C -0.493 -0.989 0.405
C -1.226 -0.233 -0.600
C -0.584 0.520 -1.514
C 0.876 0.614 -1.555
C 1.494 1.352 -2.704
C 1.595 0.046 -0.576
C 0.959 -0.632 0.601
H -1.745 -0.393 3.663
H -1.921 0.916 2.339
H -2.159 -2.135 1.016
H -0.559 -2.526 1.864
H 1.027 0.053 1.458
H -2.303 -0.337 -0.631
H -1.151 1.046 -2.271
H 2.578 1.382 -2.614
H 1.239 0.878 -3.653
H 1.125 2.377 -2.746
H 2.676 0.124 -0.583
H 1.525 -1.519 0.887

Changing bonds at start, saddle and product (Å; atoms numbered as listed): C1–C2 1.53, 2.04, 3.11; O3–H15 0.96, 1.49, 2.42; C10–H15 2.66, 1.21, 1.10